Calculated relative energies of isomers, kcal/mol (electronic energies, gas phase; best shapes found)

isomer,energy
O=C1[C@@H](Cl)C[C@H]2C[C@@H]12,0
Cl[C@H]1C[C@H]2[CH-][O+]=C1C2,77 ± 2
Cl[C@H]1C[C@@H]2C=C1OC2,78 ± 2

---

isomer,energy
C=C(Cl)C(C)C(F)F,0
C=C(C)C(Cl)C(F)F,2 ± 1
CC(F)(Cl)C/C=C\F,4 ± 1
C[C@]1(Cl)C[C@@H]1C(F)F,8 ± 1

---

isomer,energy
C=C=NBC(=O)SCB=O,0
C=C=[N+]1B(O)C2SC(=O)[BH-]21,4 ± 1
C=C=[N+](B=O)[BH-]1CSC1=O,16 ± 1

---

isomer,energy
C[C@@H]1S[C@]12COC(=S)[C@H]2C,0
C=C[C@]1(S)COC(=S)[C@H]1C,6 ± 1
C=C[C@@]1(CO)SC(=S)[C@H]1C,13 ± 1
C=CC(S)(CO)C(C)=C=S,32 ± 1

---

isomer,energy
C=C(C)CN/C(C)=N\O,0
CC1(C)CNC1(C)N=O,23 ± 1
CN1C(C)(C)C1(C)N=O,33 ± 1
CC1(C)C=[NH+]C1(C)N[O-],61 ± 2

---

isomer,energy
CN1CCNC1(/C=C/Cl)CO,0
CN1CCN[C@]12CO[C@H]2CCl,8 ± 1
CNCC/N=C(/C=C/Cl)CO,9 ± 1
C=NC(/C=C/Cl)(CO)N(C)C,18 ± 1

---

isomer,energy
C=C1CPSC1S,0
C=C(C=S)CPS,12 ± 1
C[C@]12CP1[C@H]2SS,20 ± 1
C=C1CPC1SS,22 ± 1
C=C(C=S=S)CP,28 ± 1

---

isomer,energy
N#CO[Si](N)(Cl)C=O,0
N[Si@@]1(N=C=O)O[C@@H]1Cl,3 ± 1
N#CO[Si@]1(N)O[C@@H]1Cl,28 ± 1

---

isomer,energy
C=C(F)C(=C)C(N)=O,0
C=C(O)C(=C)C(=N)F,12 ± 1
C=C1OC(N)(F)C1=C,25 ± 1

---

isomer,energy
C/N=C/C(=O)CC(C)C,0
C/N=C/[C@@]1(O)C[C@H](C)C1,12 ± 1
CN=C=C(O)CC(C)C,26 ± 1
C[NH+]=C=C([O-])CC(C)C,32 ± 1
C[NH+]1[C-]=C(O)CC1(C)C,51 ± 1